Easiest reactions found, calculated (electronic energies, gas phase; products apart, ions in contact; closed-shell steps only; from a machine-learned potential)

reactant: OC#CC(=S)C1CS1
product: O=C=C=C(S)C1CS1
reaction energy: -16 ± 1 kcal/mol
barrier: 28 ± 1 kcal/mol

reactant: OC#CC(=S)C1CS1
product: OC#CC(=S)CC=S
reaction energy: 4 ± 1 kcal/mol
barrier: 50 ± 1 kcal/mol

reactant: OC#CC(=S)C1CS1
product: O=C=CC(=S)C1CS1
reaction energy: -36 ± 1 kcal/mol
barrier: 62 ± 1 kcal/mol

reactant: OC#CC(=S)C1CS1
product: C=C(S)C(=S)C#CO
reaction energy: 3 ± 1 kcal/mol
barrier: 62 ± 2 kcal/mol

reactant: OC#CC(=S)C1CS1
product: C1=CS1.OC=C=C=S
reaction energy: 47 ± 1 kcal/mol
barrier: 69 ± 1 kcal/mol

reactant: COC[n+]1ccccc1C(F)(F)F
product: C=O.C=[N+]1CC=CC=C1C(F)(F)F
reaction energy: 35 ± 1 kcal/mol
barrier: 59 ± 1 kcal/mol

reactant: C#CCC(C)(CO)SC
product: C=C1CC(C)(SC)CO1
reaction energy: -26 ± 1 kcal/mol
barrier: 60 ± 1 kcal/mol

reactant: C#CCC(C)(CO)SC
product: C=C(CO)SC.C=C=C
reaction energy: 25 ± 1 kcal/mol
barrier: 64 ± 1 kcal/mol

reactant: C#CCC(C)(CO)SC
product: C#C/C=C(\C)CO.CS
reaction energy: 20 ± 1 kcal/mol
barrier: 70 ± 1 kcal/mol

reactant: C#CCC(C)(CO)SC
product: C#CCC(C)SC.C=O
reaction energy: 21 ± 1 kcal/mol
barrier: 97 ± 1 kcal/mol

reactant: NC(F)OCF
product: F.N=COCF
reaction energy: 13 ± 1 kcal/mol
barrier: 41 ± 1 kcal/mol

reactant: NC(F)OCF
product: N=CF.OCF
reaction energy: 21 ± 1 kcal/mol
barrier: 55 ± 1 kcal/mol

reactant: NC(F)OCF
product: F.N[C@@H]1O[C@H]1F
reaction energy: 26 ± 1 kcal/mol
barrier: 63 ± 1 kcal/mol

reactant: NC(F)OCF
product: F.FC1NCO1
reaction energy: 26 ± 1 kcal/mol
barrier: 68 ± 1 kcal/mol

reactant: NC(F)OCF
product: NCF.O=CF
reaction energy: 5 ± 1 kcal/mol
barrier: 71 ± 1 kcal/mol

reactant: NC(F)OCF
product: FCF.NC=O
reaction energy: 2 ± 1 kcal/mol
barrier: 77 ± 1 kcal/mol